Substituent effects on [R]CN=C=O with formic acid (addition), calculated (gas phase, electronic energies; relative to separate molecules; lowest routes found; ±0.7 kcal/mol)

R = trimethylsilyl: C[Si](C)(C)CN=C=O.O=CO → C[Si](C)(C)/C=N/C(=O)OCO

R,barrier / kcal/mol,reaction energy / kcal/mol
methyl,51.1,4.5
methylthio,51.1,1.2
dimethylamino,44.0,-11.9
trimethylsilyl,50.7,6.7
acetyl,54.4,7.9
silyl,52.3,8.3